Easiest reactions found, calculated (electronic energies, gas phase; products apart)

Start: C=CC[C@H]1C(=O)N[C@@H]1CN

| product | reaction energy (kJ/mol) | barrier (kJ/mol) |
|---|---|---|
| C=CC/C=C/CN.N=C=O | 54 ± 3 | 228 ± 3 |
| C=CC[C@@H]1[C@@H](CN)N1C=O | 89 ± 3 | 413 ± 9 |